Computed reactions, easiest found (gas phase, no zero-point energy; reactants and products apart; closed-shell steps only; ±0.6 kcal/mol)

{
 "reactant": "C=CCC1CP1.NC(O)C1=NC1",
 "reactions_kcal_mol": [
  {
   "product": "N/C(O)=C1/CN1CCCC1CP1",
   "barrier": 38.4,
   "reaction_energy": -17.7,
   "type": "addition"
  },
  {
   "product": "O[C@@H](NCCC[C@H]1CP1)C1=NC1",
   "barrier": 58.2,
   "reaction_energy": -18.0,
   "type": "addition"
  },
  {
   "product": "C[C@@H](C[C@H]1CP1)N[C@H](O)C1=NC1",
   "barrier": 63.7,
   "reaction_energy": -18.9,
   "type": "addition"
  }
 ]
}


{
 "reactant": "C#CCOC(C)C[SiH2]N",
 "reactions_kcal_mol": [
  {
   "product": "C=C=C.CC(=O)C[SiH2]N",
   "barrier": 44.4,
   "reaction_energy": -5.2
  },
  {
   "product": "C[C@@H]1C[Si@H](N)C=CCO1",
   "barrier": 45.7,
   "reaction_energy": -42.6
  },
  {
   "product": "C=C=CC[SiH2]N.CC=O",
   "barrier": 87.8,
   "reaction_energy": 2.1,
   "type": "loss of acetaldehyde"
  }
 ]
}


{
 "reactant": "C[C@@H]1CO[C@@](C)(CN)C1",
 "reactions_kcal_mol": [
  {
   "product": "C=C(CN)CC(C)CO",
   "barrier": 65.2,
   "reaction_energy": 14.1
  },
  {
   "product": "C/C(=C\\N)CC(C)CO",
   "barrier": 67.2,
   "reaction_energy": 7.9
  },
  {
   "product": "C[C@@H]1CNC[C@](C)(O)C1",
   "barrier": 76.4,
   "reaction_energy": -5.8
  }
 ]
}


{
 "reactant": "BC(OC)/C(C)=C\\S",
 "reactions_kcal_mol": [
  {
   "product": "CO[C@@H]1B[C@]1(C)CS",
   "barrier": 26.4,
   "reaction_energy": 16.9
  },
  {
   "product": "B/C=C(\\C)C=S.CO",
   "barrier": 29.1,
   "reaction_energy": 7.3,
   "type": "loss of methanol"
  },
  {
   "product": "[BH3-]C(C)(C=S)/C=[O+]/C",
   "barrier": 46.3,
   "reaction_energy": 19.1
  },
  {
   "product": "B[C@@H](OC)[C@@H](C)C=S",
   "barrier": 59.3,
   "reaction_energy": 5.1,
   "type": "[1,3] hydrogen shift"
  }
 ]
}